Computed reactions and barriers (electronic energies, gas phase; products apart, ions in contact; closed-shell steps only)

C/C([CH2:1]N)=[N:2]/[CH:3](CCl)[Br:4] → CC(=[CH:1]\N)/[NH+:2]=[CH:3]/CCl.[Br-:4] (loss of bromide): broken C1-H5, C3-Br4; formed N2-H5; Ea = 33.3 ± 0.6 kcal/mol, ΔE +4.4 ± 0.7 kcal/mol

C/C(=N/[CH:2](CCl)[Br:3])[CH2:1]N → CC(/N=[CH:2]/CCl)=[CH:1]/N.[BrH:3] (loss of hydrogen bromide): broken C1-H4, C2-Br3; formed Br3-H4; Ea = 36.1 ± 0.6 kcal/mol, ΔE +15.0 ± 0.7 kcal/mol

C/C(=N/[CH:2](Br)[CH2:3]Cl)[CH2:1]N → CC(/N=[CH:2]/Br)=[CH:1]/N.Cl[CH3:3] (loss of chloromethane): broken C1-H4, C2-C3; formed C3-H4; Ea = 77.0 ± 0.7 kcal/mol, ΔE +20.2 ± 0.6 kcal/mol

---

Oc1cn[cH:2][nH:1]1 → OC1=[N:1][CH2:2]N=C1 ([1,5] hydrogen shift): broken N1-H3; formed C2-H3; Ea = 49.3 ± 0.4 kcal/mol, ΔE +3.6 ± 0.4 kcal/mol

O[c:1]1cnc[nH:2]1 → O[CH:1]1C=NC=[N:2]1 ([1,5] hydrogen shift): broken N2-H3; formed C1-H3; Ea = 55.1 ± 0.5 kcal/mol, ΔE +18.4 ± 0.4 kcal/mol

c1n[cH:1]c([OH:2])[nH]1 → C1=N[CH2:1]C(=[O:2])N1 ([1,3] hydrogen shift): broken O2-H3; formed C1-H3; Ea = 67.0 ± 0.4 kcal/mol, ΔE -9.2 ± 0.4 kcal/mol

c1nc[nH:1]c1[OH:2] → c1[n-]c[n:1]c1[OH2+:2] ([1,3] hydrogen shift): broken N1-H3; formed O2-H3; Ea = 69.6 ± 0.4 kcal/mol, ΔE +62.2 ± 0.4 kcal/mol

c1nc[nH:2][c:1]1[OH:3] → C(/N=C\[NH2:2])=[C:1]=[O:3] (rearrangement): broken C1-N2, O3-H4; formed N2-H4; Ea = 71.4 ± 0.4 kcal/mol, ΔE +25.7 ± 0.4 kcal/mol

c1n[cH:1][nH]c1[OH:2] → C1=N[CH2:1]NC1=[O:2] ([1,5] hydrogen shift): broken O2-H3; formed C1-H3; Ea = 102.0 ± 0.4 kcal/mol, ΔE -4.2 ± 0.4 kcal/mol

---

C[C@H:1]1[C@@H:2]([Cl:3])[N:4]1S → C[CH:1](/[CH:2]=[N:4]/S)[Cl:3] (rearrangement): broken C1-N4, C2-Cl3; formed C1-Cl3; Ea = 38.1 ± 2.0 kcal/mol, ΔE -19.8 ± 0.4 kcal/mol

C[C@H]1[C@@H:1](Cl)[N:2]1[SH:3] → CC([CH2:1]Cl)[N:2]=[S:3] (rearrangement): broken C1-N2, S3-H4; formed C1-H4; Ea = 47.0 ± 2.1 kcal/mol, ΔE -3.3 ± 2.0 kcal/mol

---

O=C1O[C:2]2([CH2:1]1)[NH:3][O:4]2 → O=C1O[C:2](=[O:4])[NH:3][CH2:1]1 (rearrangement): broken C1-C2, N3-O4; formed C1-N3; Ea = 40.1 ± 2.1 kcal/mol, ΔE -81.6 ± 0.5 kcal/mol

O=[C:1]1[CH2:2][C:3]2(NO2)[O:4]1 → N1O[C:3]1=[CH2:2].O=[C:1]=[O:4] (retro-[2+2] cycloaddition): broken C1-C2, C3-O4; Ea = 44.9 ± 0.5 kcal/mol, ΔE -1.5 ± 0.5 kcal/mol